Loss of hydrogen, calculated reaction energy (gas phase, no zero-point energy; products apart; closed-shell steps only; ±2 kJ/mol)

(reaction energy; kJ/mol)
C[BH2-][SH+]CCC(C)=O>>CBSCCC(C)=O.[H][H]  -23
C[O+]([BH2-]O)C[SiH3]>>C[O+]1[BH2-]O[SiH2]C1.[H][H]  -50
C[C@@H]1C=C[C@H](O)CN1S>>C[C@@H]1C=C[C@H](O)C=[N+]1[S-].[H][H]  +139
C=CC(C)(CN)C[SiH3]>>C=CC1(C)CN[SiH2]C1.[H][H]  -2
CCSC(C)(F)CN=N>>CCSC(C)(F)C=[N+]=[N-].[H][H]  +117
C/C(O)=C(/S)NC#N>>CC(=O)C(=S)NC#N.[H][H]  +64
BN(C)C(C)(C)C>>CC(C)(C)N1BC1.[H][H]  +201
CN/C=C(\C)OCC(S)Cl>>C=C(/C=N/C)OCC(S)Cl.[H][H]  +117
CCN/C(C)=C\O>>CC/N=C(\C)C=O.[H][H]  +93
C[O+]([BH2-]O)C[SiH3]>>O[BH2-][O+]1C[SiH2]C1.[H][H]  +124
C/C=C(/CCl)SC>>C=C/C(=C\Cl)SC.[H][H]  +144
CC1=C(C=O)CCNS1>>C[C-]1[S+]=NCC=C1C=O.[H][H]  +225